Computed reactions and their energies (gas phase, electronic energies; products apart; closed-shell steps only)

reaction, reaction energy (kJ/mol)
CS[C@]1(C)C(F)=C[C@H]1Br >> CS/C(C)=C(F)/C=C/Br  -29 ± 3
CS[C@]1(C)C(F)=C[C@H]1Br >> C=S.CC1=C(F)CC1Br  97 ± 3
C=C=C(/C=C/C)C(=C)C >> C=C1CC(C)=C1/C=C/C  -32 ± 2
C=C=C(/C=C/C)C(=C)C >> C#C/C(=C\CC)C(=C)C  -1 ± 2
C=C=C(/C=C/C)C(=C)C >> C=CC1C(C)=C1C(=C)C  58 ± 2
C=C=C(/C=C/C)C(=C)C >> C=C=C1CC(C)CC1=C  -59 ± 2
CC1CC/C1=N/C(=O)F >> CC1=C(/N=C(\O)F)CC1  62 ± 3
CC1CC/C1=N/C(=O)F >> CC1=C(N=C=O)CC1.F  46 ± 3
CC1CC/C1=N/C(=O)F >> CC1(/C=N\C(=O)F)CC1  19 ± 3
CC1CC/C1=N/C(=O)F >> C=CCC/C=N/C(=O)F  10 ± 3
CC1CC/C1=N/C(=O)F >> CC1CC=C1NC(=O)F  -11 ± 3
CC1(CN)CS1 >> C/C(=C/N)CS  1 ± 2
CC1(CN)CS1 >> C/C(=C/S)CN  20 ± 2
CC1(CN)CS1 >> C=C(CN)CS  26 ± 2
CC1(CN)CS1 >> C/C(=C\N)CS  1 ± 2
CC1(CN)CS1 >> CC1([S-])C[NH2+]C1  149 ± 2
CC1(CN)CS1 >> CCC(=S)CN  2 ± 2
C/C(CS)=C(\C=N)SN >> C=C(CS)/C(=C\N)SN  13 ± 3
C/C(CS)=C(\C=N)SN >> C/C(=C\S)C(=S)C=N.N  22 ± 3
C/C(CS)=C(\C=N)SN >> CC(C[S-])/C(C=N)=[S+]/N  170 ± 9
C/C(CS)=C(\C=N)SN >> C[C@]1([C@H](C=N)SN)CS1  0 ± 3
C/C(CS)=C(\C=N)SN >> C=C(CS)C(=S)C=N.N  49 ± 3
C/C(CS)=C(\C=N)SN >> C=C(C)C(=C=N)SN.S  104 ± 3
C/C(CS)=C(\C=N)SN >> CC(CS)[C-](C=N)[S+]=N  78 ± 3
C=C(NC)C(C)SC >> C/C=C(/C)NC.C=S  129 ± 2
C=C(NC)C(C)SC >> C/N=C(/C)C(C)SC  8 ± 2
C=C(NC)C(C)SC >> C=C([NH2+]C)[C-](C)SC  209 ± 2